Ring closure (ring of 3), calculated (gas phase, no zero-point energy; closed-shell steps only; machine-learned potential)

(reaction energy; kcal/mol)
- BC(=S)Cl → ClC1=[S+][BH2-]1: 0.0 ± 0.3
- CNCCC(=C=S)N=N → CNCCC1=C([S-])[N+]1=N: +25.3 ± 0.6
- CC(=O)C#CC#CSC=N → CC(=O)C1=C=C1[C]SC=N: +49.3 ± 0.7
- C[Si](C)(C)C/C=C1\C=CC=[O+]1 → C[Si](C)(C)C[CH+][C@@]12C=C[C@@H]1O2: +74.4 ± 0.8
- C[C@@H]1CNCB[C@H]1CN → CC1C[NH+]2C[BH-]2C1CN: -9.0 ± 0.6
- CO[C]C1=CC1Cl → COC1=C2[C@@H]1[C@@H]2Cl: -18.3 ± 0.5
- C=C(C)C(=C)[O-] → [CH2-]C1(C)CC1=O: +55.7 ± 0.3